Isomers by computed energy, kcal/mol (gas phase, no zero-point energy; best shapes found)

isomer,energy
C=C[S+]1[BH2-]C1,0.0
BC(=C)SC,3.6 ± 0.4
C[S+]1[BH-]2CC21,9.8 ± 0.4
[BH2-]=C(C)[S+]=C,17.1 ± 0.4

isomer,energy
CSC1=NNC(=O)C(C)CC1,0.0
CSC(=O)C[C@H]1NN=C[C@@H]1C,8.0 ± 0.8
CS[C@@]12CC[C@@H](C)[C@@H](N=N1)O2,15.5 ± 0.8
CSC1=NN[C@@H]([C@@H](C)C=O)C1,18.9 ± 0.8

isomer,energy
N=CC(N)Cl,0.0
N[C@@H]1N[C@H]1Cl,17.5 ± 0.3
N[C@@H]1N[C@@H]1Cl,17.6 ± 0.3

isomer,energy
CC(C)(C)NC=[NH2+],0.0
CC(C)CNC=[NH2+],3.1 ± 0.5
CC(C)=[NH+]C(C)N,8.4 ± 0.5
C[NH2+]/C=[NH+]\[C-](C)C,59.8 ± 0.5

isomer,energy
CC(C)C(=O)SC(F)BN,0.0
C/C=C(\OC)SC(F)BN,31.1 ± 0.7
C/C=C1/S[BH-](N)C(F)[O+]1C,68.8 ± 0.7

isomer,energy
O=C(CO)C(=O)CCCl,0.0
O=C/C(O)=C(\O)CCCl,1.4 ± 0.6
O=C(CO)/C(O)=C/CCl,1.5 ± 0.6
O=C1COC1(O)CCCl,12.9 ± 0.6